Calculated reaction energies (gas phase, electronic energies; products apart; machine-learned potential, ±0.6 kcal/mol)

Start: CC1=CC=NOC1

| product | reaction energy (kcal/mol) |
|---|---|
| C=C(C)/C=C\N=O | 21.9 |
| CC1=CONC=C1 | 11.6 |
| C[C@H]1[C@H]2C=NO[C@@H]12 | 8.2 |
| CC1=C[C]NOC1 | 34.8 |
| C=C1C=CNOC1 | 9.8 |
| CC1=CC(=N)OC1 | -42.1 |

* * *

Start: CC(N)(F)C(O)(Cl)Cl

| product | reaction energy (kcal/mol) |
|---|---|
| CC(N)(F)C(=O)Cl.Cl | 1.6 |
| CC(=N)C(O)(Cl)Cl.F | 16.8 |
| C=C(N)C(O)(Cl)Cl.F | 20.1 |

* * *

Start: C[C@]1(C=N)[C@@H]2C[C@@]21C

| product | reaction energy (kcal/mol) |
|---|---|
| C=C1CC1/C(C)=C\N | -3.2 |
| C=C(C)/C=C(\C)C=N | -28.4 |
| C=C1CC1/C(C)=C/N | -3.4 |
| C#N.CC1=C(C)CC1 | -9.3 |